Computed reactions, easiest found (gas phase, no zero-point energy; reactants and products apart; closed-shell steps only; from a machine-learned potential)

Start: CC(C)(C)C/N=C(/O)Cl
* CC(C)(C)CN=C=O.Cl, Ea = 23 ± 1 kcal/mol   energy change -3 ± 1 kcal/mol  (loss of hydrogen chloride)
* CC(C)(C)CNC(=O)Cl, Ea = 35 ± 1 kcal/mol   energy change -18 ± 1 kcal/mol  ([1,3] hydrogen shift)
* CC(C)(C)CCl.N#CO, Ea = 89 ± 1 kcal/mol   energy change +21 ± 1 kcal/mol

---

Start: NOCC1(SS)CC1
* CCC(CON)=S=S, Ea = 51 ± 1 kcal/mol   energy change -4 ± 1 kcal/mol

---

Start: NC1OC=CO1.O=NC(=O)CO
* N=CO[C@@H](C=O)[C@](O)(CO)N=O, Ea = 14 ± 2 kcal/mol   energy change -25 ± 2 kcal/mol
* O=NC(O)(CO)NC1OC=CO1, Ea = 31 ± 2 kcal/mol   energy change -17 ± 2 kcal/mol  (addition)

---

Start: C[C@@H]1C(F)=C=N[C@@H]2N[C@@H]21
* C[C@@H]1C(F)=C2N=CN[C@@H]21, Ea = 36 ± 1 kcal/mol   energy change -39 ± 1 kcal/mol  ([1,3] shift of a group)

---

Start: O=CC1=C[C@@H]2C[C@]12O
* O=CC1=C(O)CC=C1, Ea = 16 ± 1 kcal/mol   energy change -59 ± 1 kcal/mol  (ring opening)
* O=C[C@@]12C=C[C@]1(O)C2, Ea = 27 ± 1 kcal/mol   energy change -1 ± 1 kcal/mol  ([1,3] shift of a group)
* O=C1CC1C=C=CO, Ea = 46 ± 1 kcal/mol   energy change +8 ± 1 kcal/mol

---

Start: BrC#CNC1CP1
* Br[C@@H]1[C]N[C@H]2CP12, Ea = 28 ± 1 kcal/mol   energy change -19 ± 1 kcal/mol
* C=CPC(Br)=C=N, Ea = 37 ± 1 kcal/mol   energy change -27 ± 1 kcal/mol
* PC/C=N/C#CBr, Ea = 44 ± 1 kcal/mol   energy change -6 ± 1 kcal/mol
* Br[C@@H]1[C]N[C@@H]2P[C@H]12, Ea = 53 ± 1 kcal/mol   energy change -13 ± 1 kcal/mol
* C1=CP1.N=C=CBr, Ea = 54 ± 1 kcal/mol   energy change +19 ± 1 kcal/mol
* CP/C=N/C#CBr, Ea = 63 ± 2 kcal/mol   energy change -7 ± 1 kcal/mol
* CP/C=N\C#CBr, Ea = 83 ± 1 kcal/mol   energy change -7 ± 1 kcal/mol

---

Start: Cn1[nH][nH]cco1.O=C=CSC=S
* CN1NN=CC(C(=O)CSC=S)O1, Ea = 37 ± 1 kcal/mol   energy change -40 ± 1 kcal/mol  (addition)

---

Start: C=CC(N)SC.CC1=NOCO1
* C=C1OCON1[C@@H](C)[C@H](N)SC, Ea = 41 ± 1 kcal/mol   energy change -4 ± 1 kcal/mol  (addition)
* CS/C(N)=C/CC1(C)NOCO1, Ea = 41 ± 1 kcal/mol   energy change -13 ± 1 kcal/mol  (addition)
* C=CC(N/C(C)=N\O)SC.C=O, Ea = 44 ± 1 kcal/mol   energy change +9 ± 1 kcal/mol
* C=C1OCON1CCC(N)SC, Ea = 45 ± 1 kcal/mol   energy change -4 ± 1 kcal/mol  (addition)

---

Start: C[C@@H](O)C[C@H]1S[C@@H]1C
* C/C=C(\S)CC(C)O, Ea = 58 ± 2 kcal/mol   energy change +4 ± 1 kcal/mol
* C=C[C@H](S)C[C@@H](C)O, Ea = 62 ± 1 kcal/mol   energy change +7 ± 1 kcal/mol
* C[C@@H](O)/C=C/[C@@H](C)S, Ea = 62 ± 1 kcal/mol   energy change +5 ± 1 kcal/mol
* C[C@H](C=S)C[C@@H](C)O, Ea = 68 ± 2 kcal/mol   energy change +5 ± 1 kcal/mol
* C/C=C/[C@H]1S[C@@H]1C.O, Ea = 69 ± 1 kcal/mol   energy change +13 ± 1 kcal/mol  (loss of water)
* C=CC[C@H]1S[C@@H]1C.O, Ea = 70 ± 1 kcal/mol   energy change +16 ± 1 kcal/mol  (loss of water)

---

Start: C/C=N\CCC(C)C
* C=C(C)C.C=NCC, Ea = 57 ± 1 kcal/mol   energy change +23 ± 1 kcal/mol
* C[C]NCCC(C)C, Ea = 81 ± 1 kcal/mol   energy change +31 ± 1 kcal/mol  ([1,2] hydrogen shift)

---

Start: CCCC#CC(C)CS
* C=S.CC=C=CCCC, Ea = 46 ± 1 kcal/mol   energy change +30 ± 1 kcal/mol
* CCCC1=CC(C)CS1, Ea = 59 ± 1 kcal/mol   energy change -31 ± 1 kcal/mol
* C=C.C=C=CC(C)CS, Ea = 61 ± 1 kcal/mol   energy change +29 ± 1 kcal/mol  (loss of ethylene)
* CCC/C=C1/SCC1C, Ea = 68 ± 1 kcal/mol   energy change -14 ± 1 kcal/mol
* C=C(C)C#CCCC.S, Ea = 73 ± 1 kcal/mol   energy change +18 ± 1 kcal/mol  (loss of hydrogen sulfide)

---

Start: CC[C@@H](C)[C@@](C)(Br)CC
* Br.C/C=C(\C)C(C)CC, Ea = 43 ± 1 kcal/mol   energy change +20 ± 1 kcal/mol  (loss of hydrogen bromide)
* Br.C=C(CC)C(C)CC, Ea = 44 ± 1 kcal/mol   energy change +21 ± 1 kcal/mol  (loss of hydrogen bromide)
* CCC(Br)C(C)(C)CC, Ea = 57 ± 1 kcal/mol   energy change 0 ± 1 kcal/mol